Isomers, calculated energies in kcal/mol (gas phase, no zero-point energy; best shapes found; machine-learned potential, ±0.5 kcal/mol)

isomer,energy
N=C1CCCC1O,0.0
NC1=CCCC1O,2.1
CC/C=C(/N)C=O,8.2
N[C@]12CCC[C@H]1O2,11.0
N/C=C/CCC=O,13.1